Loss of formaldehyde, calculated (electronic energies, gas phase; products apart, ions in contact; closed-shell steps only)

(barrier, reaction energy; kcal/mol)
ON1OCOCCC1Br>>C=O.O=NC(Br)CCO  35.1 ± 0.6  9.2 ± 0.6
CCCC(C)=C=C(C)CO>>C=O.CC#CC(C)CCC  44.9 ± 0.4  20.6 ± 0.4
CNC(CN)OCO>>C=O.CNC(O)CN  47.5 ± 0.6  14.6 ± 0.6
OCOC1=C(O)C1>>C=O.OC1=C(O)C1  51.6 ± 0.3  17.5 ± 0.3
COCC1C=CC=[O+]1>>C=O.C[o+]1cccc1  73.5 ± 0.3  32.6 ± 0.3
COC(=N)Cl>>C=O.N[C]Cl  93.2 ± 0.3  51.2 ± 0.4